Easiest reactions found, calculated (gas phase, electronic energies; products apart; closed-shell steps only; from a machine-learned potential)

From CC1(F)OC1=C=N
1. C/C(F)=C(\[O-])C#[NH+]; activation energy 111 ± 2 kJ/mol   ΔE = -1 ± 2 kJ/mol  (ring opening)
2. C[C@@]1(F)O[C@H]1C#N; activation energy 290 ± 2 kJ/mol   ΔE = -169 ± 2 kJ/mol

From C/C=C1\OC=CC1N
1. CC[C@@]12N[C@@H]1C=CO2; activation energy 293 ± 2 kJ/mol   ΔE = 36 ± 2 kJ/mol
2. C/C=C\C(N)=C/C=O; activation energy 327 ± 3 kJ/mol   ΔE = -30 ± 2 kJ/mol
3. C=C[C@@]12OC[C@@H]1[C@@H]2N; activation energy 330 ± 3 kJ/mol   ΔE = 152 ± 2 kJ/mol
4. CC=C=C(N)CC=O; activation energy 340 ± 2 kJ/mol   ΔE = 55 ± 2 kJ/mol
5. C=C[C@@]12OC[C@@H]1[C@H]2N; activation energy 349 ± 3 kJ/mol   ΔE = 149 ± 2 kJ/mol
6. C=CO/C(C=N)=C\C; activation energy 366 ± 9 kJ/mol   ΔE = 54 ± 2 kJ/mol

From CC(OC=S)C(=O)O
1. C=CC(=O)O.O=CS; activation energy 199 ± 2 kJ/mol   ΔE = 58 ± 2 kJ/mol
2. C[C@@H]1O[C@@H](S)OC1=O; activation energy 211 ± 2 kJ/mol   ΔE = 9 ± 2 kJ/mol
3. CC1=C(O)OC(S)O1; activation energy 241 ± 3 kJ/mol   ΔE = 124 ± 2 kJ/mol
4. C/C=C(\O)OSC=O; activation energy 245 ± 9 kJ/mol   ΔE = 135 ± 2 kJ/mol  ([3,3] sigmatropic shift)
5. CC(OC=S)=C(O)O; activation energy 320 ± 2 kJ/mol   ΔE = 112 ± 2 kJ/mol  ([1,3] hydrogen shift)
6. CCOC=S.O=C=O; activation energy 325 ± 2 kJ/mol   ΔE = -28 ± 2 kJ/mol  (loss of carbon dioxide)
7. CC1OCSOC1=O; activation energy 342 ± 2 kJ/mol   ΔE = 98 ± 2 kJ/mol